Computed reactions, easiest found (gas phase, electronic energies; reactants and products apart; closed-shell steps only; machine-learned potential)

reactant: C[C@@H](O)CO[C@@H]1CCN1
product: C1=NCC1.CC(O)CO
barrier: 56.3 ± 0.7 kcal/mol
reaction energy: 19.3 ± 0.6 kcal/mol

reactant: C[C@@H](O)CO[C@@H]1CCN1
product: C=COCC(C)O.C=N
barrier: 67.6 ± 2.1 kcal/mol
reaction energy: 17.6 ± 0.6 kcal/mol

reactant: C[C@@H](O)CO[C@@H]1CCN1
product: C=C.CC(O)COC=N
barrier: 68.3 ± 2.1 kcal/mol
reaction energy: 5.7 ± 0.6 kcal/mol

reactant: C[C@@H](O)CO[C@@H]1CCN1
product: C/C=C/OC1CCN1.O
barrier: 78.5 ± 0.6 kcal/mol
reaction energy: 14.3 ± 0.6 kcal/mol

reactant: C[C@@H](O)CO[C@@H]1CCN1
product: CC=O.COC1CCN1
barrier: 88.8 ± 2.1 kcal/mol
reaction energy: 18.9 ± 0.6 kcal/mol

reactant: O=C(O)c1ccc(-c2ccc(F)cc2)cc1
product: Fc1ccc(-c2ccccc2)cc1.O=C=O
barrier: 73.9 ± 1.2 kcal/mol
reaction energy: -2.1 ± 1.1 kcal/mol

reactant: C/C(Cl)=C(/C)Cl.CC#CCC
product: C=C(Cl)C(C)(Cl)/C(C)=C/CC
barrier: 39.9 ± 0.8 kcal/mol
reaction energy: -29.8 ± 0.8 kcal/mol

reactant: C/C(Cl)=C(/C)Cl.CC#CCC
product: CC=C=C(C)[C@@](C)(Cl)[C@H](C)Cl
barrier: 40.4 ± 0.8 kcal/mol
reaction energy: -23.0 ± 0.8 kcal/mol

reactant: C/C(Cl)=C(/C)Cl.CC#CCC
product: C=C=C(CC)[C@@](C)(Cl)[C@H](C)Cl
barrier: 41.6 ± 0.8 kcal/mol
reaction energy: -20.7 ± 0.8 kcal/mol

reactant: CN1CC(CCN)CS1
product: C=NCC(CS)CCN
barrier: 63.1 ± 2.1 kcal/mol
reaction energy: 2.3 ± 0.6 kcal/mol

reactant: CN1CC(CCN)CS1
product: CNCC(C=S)CCN
barrier: 66.6 ± 0.6 kcal/mol
reaction energy: 7.6 ± 0.6 kcal/mol

reactant: CN1CC(CCN)CS1
product: C=N.CC1CSN(C)C1
barrier: 88.2 ± 2.1 kcal/mol
reaction energy: 22.9 ± 0.6 kcal/mol

reactant: C[Si](O)([SiH2]S)C(F)=S
product: C[Si](O)(F)[SiH2]S.[C-]#[S+]
barrier: 24.6 ± 0.6 kcal/mol
reaction energy: -4.5 ± 0.6 kcal/mol

reactant: C[Si](O)([SiH2]S)C(F)=S
product: C[Si]1(O)[C]SS[SiH2]1.F
barrier: 33.4 ± 0.6 kcal/mol
reaction energy: 21.9 ± 0.6 kcal/mol

reactant: C[Si](O)([SiH2]S)C(F)=S
product: C[Si@@]1(O)[SiH2]S[C@]1(F)S
barrier: 37.6 ± 0.6 kcal/mol
reaction energy: 0.2 ± 0.6 kcal/mol

reactant: C[Si](O)([SiH2]S)C(F)=S
product: C[Si@@]1(O)[SiH2]S[C@@]1(F)S
barrier: 40.5 ± 0.6 kcal/mol
reaction energy: 2.7 ± 0.6 kcal/mol

reactant: C[Si](O)([SiH2]S)C(F)=S
product: C[Si@@](O)([SiH]=S)[C@@H](F)S
barrier: 42.9 ± 0.6 kcal/mol
reaction energy: 1.0 ± 0.6 kcal/mol

reactant: C=Cc1ccc(P(C)C)cc1
product: CP(C)C1=CC2CC=C2C=C1
barrier: 60.6 ± 0.8 kcal/mol
reaction energy: 43.6 ± 0.8 kcal/mol

reactant: C=NOCBr.N#CC1=C[SiH2]1
product: C=N/C(C#N)=C\[SiH2]OCBr
barrier: 39.3 ± 0.7 kcal/mol
reaction energy: -97.7 ± 0.7 kcal/mol

reactant: [OH+]=C1[BH-](NS)ON=C1Br
product: OC1B(NS)ON=C1Br
barrier: 4.1 ± 0.6 kcal/mol
reaction energy: -38.3 ± 0.6 kcal/mol

reactant: [OH+]=C1[BH-](NS)ON=C1Br
product: OC1[BH-]([NH+]=S)ON=C1Br
barrier: 32.5 ± 0.6 kcal/mol
reaction energy: 13.8 ± 0.7 kcal/mol